Computed barriers for different R in [R]CBr with isoprene (addition) (gas phase, electronic energies; relative to separate molecules; closed-shell steps only; lowest routes found; from a machine-learned potential, ±0.03 eV)

R = methylsulfonyl: C=CC(=C)C.CS(=O)(=O)CBr → C/C=C(/C)CC(Br)S(C)(=O)=O

| R | barrier relative to R = H (eV) | reaction energy (eV) |
|---|---|---|
| methylsulfonyl | -0.20 | -1.04 |
| chloro | -0.16 | -1.06 |
| trifluoromethyl | -0.12 | -0.99 |
| H | 0.00 | -0.96 |
| hydroxy | 0.08 | -1.11 |
| fluoro | 0.08 | -1.11 |
| fluoromethyl | 0.11 | -0.95 |
(R = H: 2.35 eV)